[3,3] sigmatropic shift, calculated barrier and reaction energy (electronic energies, gas phase; closed-shell steps only; from a machine-learned potential, ±0.7 kcal/mol)

barrier, reaction energy in kcal/mol
O=C=CC/C=C(\F)C#CF>>C#COC(F)(C#CF)C=C  59.9  41.5
C=C(C)OC/C(C)=N/C>>C=C(C)N(C)CC(C)=O  44.1  -9.9
C=C=C1COC1=C=S>>C1#CCSC#COC1  31.7  16.5
C=C1CCCN(C#N)C1C>>C/C=C1\CCCN=C=NC1  43.8  14.1
CC(=O)OC(=O)C=C1CC1>>CC(=O)OC1(C=C=O)CC1  30.1  2.0
C=NC1=C(F)CC1=C=C(C)C>>CC1(C)C#CCC(F)=C=NC1  35.8  7.1